Calculated reaction energies (gas phase, no zero-point energy; relative to separate molecules; from a machine-learned potential, ±0.8 kcal/mol)

{
  "reactant": "OCCCCF.O[C]C1=C(O)C1",
  "reactions_kcal_mol": [
    {
      "product": "OC1=C(C(O)OCCCCF)C1",
      "reaction_energy": -56.5,
      "type": "addition"
    },
    {
      "product": "OCC[C@H](CF)[C@H](O)C1=C(O)C1",
      "reaction_energy": -62.8,
      "type": "addition"
    }
  ]
}